Computed barriers and reaction energies (gas phase, no zero-point energy; reactants and products apart; closed-shell steps only; machine-learned potential)

C=C(O)C(C)(N)C(=[CH2:1])[O:2][CH2:3][CH3:4] → C=C(O)C(C)(N)C([CH3:1])=[O:2].[CH2:3]=[CH2:4] (loss of ethylene): broken O2–C3, C4–H5; formed C1–H5; activation energy 51.4 ± 0.8 kcal/mol, reaction energy 8.1 ± 0.8 kcal/mol

C=C(OCC)C(C)(N)C(=[CH2:1])[OH:2] → C=C(OCC)C(C)(N)C([CH3:1])=[O:2] ([1,3] hydrogen shift): broken O2–H3; formed C1–H3; activation energy 59.4 ± 0.8 kcal/mol, reaction energy -11.0 ± 0.8 kcal/mol

C=C(O)C(C)(N)C(=C)[O:1][CH2:2][CH3:3] → C=C(O)C(C)(N)C(=C)[OH:1].[CH2:2]=[CH2:3] (loss of ethylene): broken O1–C2, C3–H4; formed O1–H4; activation energy 72.7 ± 0.8 kcal/mol, reaction energy 17.8 ± 0.8 kcal/mol

C=C(O)C(C)([NH2:1])[C:2](OCC)=[CH2:3] → C=C(O)[C@]1(C)[NH:1][C@:2]1(OCC)[CH3:3] (rearrangement): broken N1–H4; formed N1–C2, C3–H4; activation energy 75.8 ± 0.8 kcal/mol, reaction energy 6.9 ± 0.8 kcal/mol

C=C(OCC)C(C)(N)[C:2](=[CH2:1])[OH:3] → C=C(OCC)C(C)(N)[C:2]#[CH:1].[OH2:3] (loss of water): broken C1–H4, C2–O3; formed O3–H4; activation energy 85.8 ± 0.8 kcal/mol, reaction energy 32.8 ± 0.8 kcal/mol

C=C(O)[C:1](C)([NH2:2])[C:3](=C)OCC → C=C(O)[C:1](C)=[NH:2].C=[CH:3]OCC (fragmentation): broken C1–C3, N2–H4; formed C3–H4; activation energy 104.6 ± 0.8 kcal/mol, reaction energy 13.6 ± 0.8 kcal/mol

C/[CH:3]=C(\S)[CH2:4]Cl.C=C(Br)O[N:2]=[CH2:1] → C=C(Br)O[NH:2][CH2:1][CH:3](C)/C(S)=[CH:4]\Cl (addition): broken C4–H5; formed C1–C3, N2–H5; activation energy 33.2 ± 0.8 kcal/mol, reaction energy -13.0 ± 0.8 kcal/mol

C=C(Br)O[N:2]=[CH2:1].S/[C:4](=C\[CH3:3])CCl → C=C(Br)O[NH:2][CH2:1][C:4](S)(C=[CH2:3])CCl (addition): broken C3–H5; formed C1–C4, N2–H5; activation energy 36.9 ± 0.9 kcal/mol, reaction energy -10.4 ± 0.8 kcal/mol

C=NO[C:1](Br)=[CH2:2].S/[C:4](=C\[CH3:3])CCl → C=NO[C@@H:1](Br)[CH2:2][C@:4](S)(C=[CH2:3])CCl (addition): broken C3–H5; formed C1–H5, C2–C4; activation energy 39.5 ± 0.8 kcal/mol, reaction energy -22.6 ± 0.8 kcal/mol

C[NH:1]C1=[C:2]=CCCC1 → C/[N:1]=C1\CCCC=[CH:2]1 ([1,3] hydrogen shift): broken N1–H3; formed C2–H3; activation energy 26.0 ± 0.6 kcal/mol, reaction energy -40.5 ± 0.6 kcal/mol

CN[C:1]1=C=CC[CH2:2][CH2:3]1 → CN[CH:1]=C=CC[CH:2]=[CH2:3] (rearrangement): broken C1–C3, C2–H4; formed C1–H4; activation energy 64.2 ± 0.6 kcal/mol, reaction energy 3.0 ± 0.6 kcal/mol

C[NH:1][C:2]1=C=CCC[CH2:3]1 → C[N:1]=[C:2]=C=CCC[CH3:3] (rearrangement): broken N1–H4, C2–C3; formed C3–H4; activation energy 88.7 ± 0.6 kcal/mol, reaction energy 2.7 ± 0.6 kcal/mol

CC(C)(F)[C:1]1([Br:2])CCC[CH2:3]1 → CC(C)(F)[C:1]1=[CH:3]CCC1.[BrH:2] (loss of hydrogen bromide): broken C1–Br2, C3–H4; formed Br2–H4; activation energy 46.5 ± 0.7 kcal/mol, reaction energy 20.0 ± 0.8 kcal/mol

C[C:1](C1(Br)CCCC1)([CH3:2])[F:3] → C[C:1](C1(Br)CCCC1)=[CH2:2].[FH:3] (loss of hydrogen fluoride): broken C1–F3, C2–H4; formed F3–H4; activation energy 62.1 ± 0.7 kcal/mol, reaction energy 17.2 ± 0.7 kcal/mol

C[C:1](C)([F:2])[C:3]1(Br)CCC[CH2:4]1 → C[C:1]1(C)[C:3](Br)([F:2])CCC[CH2:4]1 (rearrangement): broken C1–F2, C3–C4; formed C1–C4, F2–C3; activation energy 87.6 ± 0.7 kcal/mol, reaction energy -2.3 ± 0.7 kcal/mol

C[C:1](C)([F:2])[C:3]1(Br)CCC[CH2:4]1 → C[C:1](C)=[C:3](Br)CCC[CH2:4][F:2] (rearrangement): broken C1–F2, C3–C4; formed F2–C4; activation energy 97.1 ± 0.8 kcal/mol, reaction energy 22.3 ± 0.7 kcal/mol

C[C:1](F)([CH3:2])[C:3]1(Br)CCCC1 → Br[CH:3]1CCCC1.C[C:1](F)=[CH2:2] (fragmentation): broken C1–C3, C2–H4; formed C3–H4; activation energy 113.4 ± 0.7 kcal/mol, reaction energy 27.5 ± 0.7 kcal/mol

C=N[c:1]1[cH:2]nc(C#N)[o:3]1 → C=N[CH:1]=[C:2]=NC(C#N)=[O:3] (rearrangement): broken C1–O3, C2–H4; formed C1–H4; activation energy 81.8 ± 0.7 kcal/mol, reaction energy 34.1 ± 0.6 kcal/mol

N#C[c:2]1ncc(N=[CH2:1])o1 → N#C[C:2]12N=CC(=N[CH2:1]1)O2 (ring closure (ring of 5)): formed C1–C2; activation energy 87.1 ± 0.7 kcal/mol, reaction energy 72.4 ± 0.6 kcal/mol

N#Cc1ncc([N:2]=[CH2:1])o1 → N#Cc1ncc([NH:2][CH:1])o1 ([1,2] hydrogen shift): broken C1–H3; formed N2–H3; activation energy 88.9 ± 0.7 kcal/mol, reaction energy 42.8 ± 0.7 kcal/mol

N#C[c:3]1nc[c:2](N=[CH2:1])o1 → N#C[C@@H:3]1N=C[C@:2]2(N=[CH:1]2)O1 (rearrangement): broken C1–H4; formed C1–C2, C3–H4; activation energy 99.1 ± 0.7 kcal/mol, reaction energy 37.1 ± 0.6 kcal/mol

CC1=C[CH2:1][C:2]1(O)C=O → C/C(C=[CH2:1])=[C:2](\O)C=O (ring opening): broken C1–C2; activation energy 17.0 ± 0.3 kcal/mol, reaction energy -13.7 ± 0.3 kcal/mol

O[C:3]1(C=[O:4])CC=[C:2]1[CH3:1] → O/[C:3](=C\[OH:4])CC=[C:2]=[CH2:1] (rearrangement): broken C1–H5, C2–C3; formed O4–H5; activation energy 55.8 ± 0.3 kcal/mol, reaction energy 16.3 ± 0.3 kcal/mol

C[C:1]1=C[CH2:2]C1(O)[CH:3]=[O:4] → C[C@@:1]12C=[CH:2][C@]1(O)[C@@H:3]2[OH:4] (rearrangement): broken C2–H5; formed C1–C3, O4–H5; activation energy 71.0 ± 0.4 kcal/mol, reaction energy 36.2 ± 0.3 kcal/mol

CC1=C[CH2:1][C:2]1(C=O)[OH:3] → C/C(=C/[CH3:1])[C:2](C=O)=[O:3] (rearrangement): broken C1–C2, O3–H4; formed C1–H4; activation energy 82.9 ± 0.3 kcal/mol, reaction energy -9.8 ± 0.3 kcal/mol

CC(C(C(C)(C)O)=[CH2:2])=[CH2:1] → CC1=C(C(C)(C)O)[CH2:2][CH2:1]1 (ring closure (ring of 4)): formed C1–C2; activation energy 42.7 ± 0.4 kcal/mol, reaction energy 3.1 ± 0.4 kcal/mol

C=C(C)[C:1](=[CH2:2])[C:3](C)([CH3:4])[OH:5] → C=C(C)[C:1]([CH3:2])([C:3](C)=[O:5])[CH3:4] (rearrangement): broken C3–C4, O5–H6; formed C1–C4, C2–H6; activation energy 66.6 ± 0.4 kcal/mol, reaction energy -14.1 ± 0.4 kcal/mol

C=C(C(C)(C)[OH:3])[C:2](C)=[CH2:1] → C=C1C(C)(C)[O:3][CH2:1][CH:2]1C (rearrangement): broken O3–H4; formed C1–O3, C2–H4; activation energy 68.3 ± 0.4 kcal/mol, reaction energy -10.6 ± 0.4 kcal/mol

C=C(C)C(=C)[C:1](C)([CH3:2])[OH:3] → C=C(C)C(=C)[C:1](C)=[O:3].[CH4:2] (loss of methane): broken C1–C2, O3–H4; formed C2–H4; activation energy 86.4 ± 0.4 kcal/mol, reaction energy 5.3 ± 0.4 kcal/mol

C[C:1]1(C#N)/C(=[CH:3]/CCO)[O:2]1 → C[C@:1]1(C#N)C(=[O:2])[C@H:3]1CCO ([1,3] shift of a group): broken C1–O2; formed C1–C3; activation energy 26.3 ± 2.1 kcal/mol, reaction energy -11.3 ± 0.7 kcal/mol

N#C[C:2]1([CH3:1])/C(=C/CCO)[O:3]1 → N#C[C:2](/C(=C/CCO)[OH:3])=[CH2:1] (rearrangement): broken C1–H4, C2–O3; formed O3–H4; activation energy 54.7 ± 0.7 kcal/mol, reaction energy -25.5 ± 0.7 kcal/mol

CC1(C#N)O/[C:1]1=[CH:2]\CC[OH:3] → C[C@]1(C#N)O[C@@:1]12[CH2:2]CC[O:3]2 (rearrangement): broken O3–H4; formed C1–O3, C2–H4; activation energy 68.6 ± 0.7 kcal/mol, reaction energy -26.2 ± 0.7 kcal/mol

CC1(C#N)O/[C:1]1=[CH:2]\CC[OH:3] → C[C@]1(C#N)O[C@H:1]1[C@@H:2]1CC[O:3]1 (rearrangement): broken O3–H4; formed C1–H4, C2–O3; activation energy 69.5 ± 0.7 kcal/mol, reaction energy 0.5 ± 0.7 kcal/mol

N=C1SC[SiH2:3][NH:2][O:1]1 → N=C1SC[SiH:3]([NH2:2])[O:1]1 (rearrangement): broken O1–N2, Si3–H4; formed O1–Si3, N2–H4; activation energy 39.6 ± 0.5 kcal/mol, reaction energy -91.2 ± 0.5 kcal/mol

C1[SiH2]NO[C:2](=[NH:1])[S:3]1 → C([SiH2]NO[C:2]#[N:1])[SH:3] (rearrangement): broken N1–H4, C2–S3; formed S3–H4; activation energy 67.0 ± 0.6 kcal/mol, reaction energy 17.4 ± 0.5 kcal/mol

N=C1ON[SiH2:1][CH2:2][S:3]1 → N=C1ON[SiH:1]([CH3:2])[S:3]1 (rearrangement): broken Si1–H4, C2–S3; formed Si1–S3, C2–H4; activation energy 68.0 ± 0.5 kcal/mol, reaction energy -29.1 ± 0.5 kcal/mol

CC1C(C)([NH2:2])[BH2-:1][SH+:3]1 → C[C@H]([C@@]1(C)[BH2-:1][NH2+:2]1)[SH:3] ([1,4] shift of a group): broken B1–S3; formed B1–N2; activation energy 7.8 ± 0.5 kcal/mol, reaction energy -7.7 ± 0.5 kcal/mol

CC1([NH2:1])[BH2-][SH+:3]C1[CH3:2] → C[C@@]1([NH3+:1])[BH2-][S:3][C@@H]1[CH3:2] (rearrangement): broken C2–H4, S3–H5; formed N1–H4, C2–H5; activation energy 64.9 ± 0.5 kcal/mol, reaction energy -0.2 ± 0.5 kcal/mol

C=[C:3]=NC(O)=[O:4].NC1=CO[C:1]1=[O:2] → C=[C:3]1N=C(O)[O:4][C:1]2(OC=C2N)[O:2]1 ([4+2] cycloaddition): formed C1–O4, O2–C3; activation energy 19.5 ± 0.8 kcal/mol, reaction energy -13.6 ± 0.8 kcal/mol

N[C:1]1=[CH:2]OC1=O.O=C(O)[N:4]=C=[CH2:3] → N[C:1]1([N:4](C#[CH:3])C(=O)O)C(=O)O[CH2:2]1 (addition): broken C3–H5; formed C1–N4, C2–H5; activation energy 29.7 ± 0.9 kcal/mol, reaction energy -24.6 ± 0.9 kcal/mol

C[O+]1[BH2-][C@@]12C[S:1][C@@H:2]([OH:3])CO2 → C[O+]1[BH2-]C1(C[SH:1])OC[CH:2]=[O:3] (rearrangement): broken S1–C2, O3–H4; formed S1–H4; activation energy 53.6 ± 0.7 kcal/mol, reaction energy 11.0 ± 0.7 kcal/mol

C[O+]1[BH2-][C@@]12CS[C@@H:1]([OH:2])[CH2:3]O2 → C[O+]1[BH2-]C12CS[CH:1]=[CH:3]O2.[OH2:2] (loss of water): broken C1–O2, C3–H4; formed O2–H4; activation energy 73.6 ± 0.8 kcal/mol, reaction energy 6.6 ± 0.7 kcal/mol

C[O+]1[BH2-][C@@:1]12[CH2:2]S[C@@H](O)C[O:3]2 → C[O+]1[BH2-]/[C:1]1=[CH:2]/SC(O)C[OH:3] (rearrangement): broken C1–O3, C2–H4; formed O3–H4; activation energy 78.4 ± 0.7 kcal/mol, reaction energy 20.9 ± 0.7 kcal/mol